Isomers, calculated energies in kJ/mol (electronic energies, gas phase; best shapes found; from a machine-learned potential)

| isomer | energy |
|---|---|
| C=C([SiH3])OC=C=NC | 0 |
| CN1[C]C[SiH2]C12CO2 | 22 ± 2 |
| C#CN(C)C1([SiH3])CO1 | 74 ± 2 |
| C#CN(C)[C]CO[SiH3] | 86 ± 2 |
| C#CN(C)C(=[SiH2])CO | 90 ± 2 |

| isomer | energy |
|---|---|
| CC(=O)C=C(C)C | 0 |
| CC(C)=C(C)C=O | 19 ± 1 |
| CC1(C)[C@H]2O[C@]21C | 241 ± 1 |

| isomer | energy |
|---|---|
| C/C=C/C1=COC(O)P1O | 0 |
| C/C=C/C(C=O)P(O)C=O | 23 ± 3 |
| C/C=C/C(=C/O)P(O)C=O | 41 ± 3 |

| isomer | energy |
|---|---|
| O=c1ccoc(F)c1 | 0 |
| C=COC(F)=C=C=O | 178 ± 2 |
| C=COC#CC(=O)F | 209 ± 2 |
| O=CCC(=O)C#CF | 238 ± 2 |

| isomer | energy |
|---|---|
| CC(O)B(N)N=C=S | 0 |
| CC1OB1N(N)C=S | 250 ± 2 |
| CC(O)B1C(=S)N1N | 389 ± 2 |
| CC(O)/[B-](C#[S+])=N/N | 428 ± 2 |

| isomer | energy |
|---|---|
| C/C(S)=C\N=C\C(C)C | 0 |
| CC(=S)C/N=C/C(C)C | 8 ± 3 |
| C=C(S)C/N=C/C(C)C | 22 ± 3 |

| isomer | energy |
|---|---|
| CC(=C=O)CBCl | 0 |
| CC1=C(OBCl)C1 | 43 ± 2 |
| OC1=C(CBCl)C1 | 165 ± 2 |

| isomer | energy |
|---|---|
| CCC1CC=CC(=O)CO1 | 0 |
| CCC(/C=C/C=C=O)OC | 92 ± 2 |
| CC[C@H](OC)[C@H]1C=CC1=O | 111 ± 2 |
| CO[C@H]1[C@H](C)[C@@H]1/C=C\C=O | 137 ± 2 |
| CC[C@H](OC)[C@@H]1[C@H]2C(=O)[C@H]21 | 199 ± 2 |

| isomer | energy |
|---|---|
| COCNC(=S)CS | 0 |
| COCSCC(=N)S | 46 ± 2 |
| COCNC1(S)CS1 | 85 ± 2 |
| COC[NH2+]C1([S-])CS1 | 160 ± 2 |

| isomer | energy |
|---|---|
| CC=C(C=O)C=O | 0 |
| C#CC(C)OC=O | 71 ± 1 |
| CC=C=COC=O | 75 ± 1 |